Easiest reactions found, calculated (gas phase, electronic energies; relative to the pair in contact; products in contact; closed-shell steps only; machine-learned potential, ±0.3 kcal/mol)

Reactions of C#CN.[Br-]
  NBr.[C-]#C   Ea = 81.0 kcal/mol   ΔE 74.3 kcal/mol  (substitution at nitrogen)